Isomers by computed energy, kJ/mol (electronic energies, gas phase; best shapes found)

isomer,energy
CC1CC(=S)N1,0
CC1CC(S)=N1,52 ± 2
CC1C=C(S)N1,101 ± 2
C=C([S-])/[NH+]=C/C,123 ± 2

isomer,energy
C[C@@H]1CC=N[C@@]1(F)C(C)(C)C,0
C=CN(/C(F)=C/C)C(C)(C)C,126 ± 3
CC1CC=[N+](C(C)(C)C)[C-]1F,196 ± 3

isomer,energy
N#Cc1ccc(NC(N)=O)cc1,0
N#Cc1ccc(/N=C(/[NH3+])[O-])cc1,123 ± 4
N#CC1=CC/C(=N/C(N)=O)C=C1,129 ± 4

isomer,energy
NC(=O)Nc1ccccc1,0
N/C(O)=N\c1ccccc1,48 ± 3
N=C(O)Nc1ccccc1,60 ± 3
NC(=O)/N=C1/C=CC=CC1,116 ± 3
NC(=O)/N=C1\C=CC=CC1,122 ± 3

isomer,energy
O=CCNC(=O)NC(F)(F)F,0
O=C(/N=C/CO)NC(F)(F)F,43 ± 3
O=C(NC1CO1)NC(F)(F)F,84 ± 3
O/C(=N/C(F)(F)F)NC1CO1,123 ± 3

isomer,energy
C=C1BCC(C)=C1,0
CC(C)=CB1C=C1,71 ± 2
C#CBC=C(C)C,99 ± 2
CC1(C)C=C2BC21,279 ± 2

isomer,energy
O=C(O)CNC(=O)NCCO,0
O=C(O)C/N=C(/O)NCCO,89 ± 3
O=C(O)C[NH2+]/C([O-])=N/CCO,137 ± 3

isomer,energy
CSNC(N)=O,0
CS/N=C(\N)O,57 ± 2
CSNC(=N)O,65 ± 2
CSOC(=N)N,104 ± 2

isomer,energy
C#CCNC(=O)Nc1ccc(C#N)cc1,0
C=C=COC(=N)Nc1ccc(C#N)cc1,84 ± 4
C#CC[NH2+]/C([O-])=N/c1ccc(C#N)cc1,111 ± 4

isomer,energy
CB1C(=S)C[C@@H](C)[C@@H]1C,0
CB1[C@@H](C)[C@H]2C[C@]1(S)C2,47 ± 3
CBC(=S)C/C(C)=C/C,82 ± 3
C=CC(C)CC(=S)BC,92 ± 3